Lowest calculated barriers found (electronic energies, gas phase; relative to separate molecules; products apart, ions in contact; closed-shell steps only)

reaction, barrier, reaction energy (kJ/mol)
C=C1O/C1=C\S.O=C1C=C1CS -> C=C1O[C@]1(C=S)[C@H]1C(=O)[C@@H]1CS | 100 ± 4 | -154 ± 4
C=C1O/C1=C\S.O=C1C=C1CS -> O=C=C[C@]1(CS)C[C@@]12O/C2=C\S | 118 ± 4 | -165 ± 4
Cc1nc(F)c(O)o1.S=C1CSC1S -> C[C@]12N=C(F)[C@](O)(O1)[C@@]1(CS[C@H]1S)S2 | 30 ± 4 | -98 ± 4
Cc1nc(F)c(O)o1.S=C1CSC1S -> C[C@]1(S[C@@H]2SCC2=S)N=C(F)[C@H](O)O1 | 129 ± 4 | -57 ± 4
Cc1nc(F)c(O)o1.S=C1CSC1S -> CC1=N[C@](F)(SC2=CS[C@@H]2S)[C@@H](O)O1 | 145 ± 4 | -81 ± 4
Cc1nc(F)c(O)o1.S=C1CSC1S -> CC1=[O+]C(O)C(F)=N1.[S-]C1=C(S)SC1 | 146 ± 9 | 90 ± 10
CCOC(=N)C#CS -> CCOC(=N)C=C=S | 192 ± 2 | -71 ± 2
CCOC(=N)C#CS -> C=C.NC(=O)C#CS | 203 ± 2 | 30 ± 2
CCOC(=N)C#CS -> CC=O.N=C=C=CS | 246 ± 2 | 93 ± 2
CCOC(=N)C#CS -> CCO.N#CC#CS | 278 ± 2 | 53 ± 2
CP1CNCOC1 -> C=NCP(C)CO | 235 ± 2 | 26 ± 2
CP1CNCOC1 -> [CH]NCP(C)CO | 238 ± 2 | 174 ± 2
CP1CNCOC1 -> C=NCOCPC | 264 ± 2 | 84 ± 2
CP1CNCOC1 -> C=P1(C)CNCO1 | 269 ± 2 | 1 ± 2
CP1CNCOC1 -> C=P1(C)COCN1 | 332 ± 2 | 55 ± 2
CP1CNCOC1 -> C=PCNCOC | 402 ± 2 | 115 ± 2
C=CON(C)[SiH2]C=S -> C=N[SiH2]C=S.CC=O | 110 ± 3 | -107 ± 2
C=CON(C)[SiH2]C=S -> C=CO[SiH2]N(C)C=S | 138 ± 3 | -354 ± 2
C=CON(C)[SiH2]C=S -> C/N=[SiH]/C=S.CC=O | 152 ± 9 | -48 ± 2
C=CON(C)[SiH2]C=S -> C/N=[SiH]\C=S.CC=O | 158 ± 9 | -45 ± 2
C=CON(C)[SiH2]C=S -> C=CO[SiH](C=S)NC | 168 ± 2 | -324 ± 2
C=CON(C)[SiH2]C=S -> C=CON(C)/[SiH]=C/S | 227 ± 9 | 72 ± 2
C[C@](F)(CO)N1[C@H]2N[C@H]21 -> CC(F)(CO)/N=C/C=N | 70 ± 3 | -251 ± 3
C=CSC(O)(C=O)C(=O)F -> O=C(F)/C(O)=C\OCC=S | 136 ± 3 | 54 ± 3
C=CSC(O)(C=O)C(=O)F -> CC=S.O=CC(=O)C(=O)F | 146 ± 3 | 84 ± 3
C=CSC(O)(C=O)C(=O)F -> O=C/C(O)=C(/F)OCC=S | 180 ± 3 | 99 ± 3
C=CSC(O)(C=O)C(=O)F -> C=C=S.O=C(F)/C(O)=C/O | 205 ± 3 | 79 ± 3
C=CSC(O)(C=O)C(=O)F -> C=CS.O=CC(=O)C(=O)F | 219 ± 3 | 95 ± 3
C=CSC(O)(C=O)C(=O)F -> O=CC1(C(=O)F)OCCS1 | 266 ± 3 | -44 ± 3
CCC1(C)BN1.FC1=C2CN2N=C1 -> CCC1(C)[NH2+][BH-]1c1cnncc1F | 85 ± 4 | -407 ± 4